Loss of hydrogen fluoride, calculated (gas phase, no zero-point energy; products apart, ions in contact; closed-shell steps only; ±2 kJ/mol)

reaction energy, barrier in kJ/mol
COC(=O)C/C=C(/[O-])F>>CO/C([O-])=C/C=C=O.F  80  94
C=C1CNC1(F)OC>>C=C1CN=C1OC.F  33  159
FN1C=CCCC1>>C1=CCCN=C1.F  -139  166
CCC[C@@](N)(F)[C@H](C)O>>CCCC(=N)C(C)O.F  64  191
O=C(F)N[SiH2]O>>F.O=C=N[SiH2]O  38  192
N=NC(O)=C=C(F)C1CO1>>F.N=NC(=O)C#CC1CO1  37  194
CC(=N)C(=N)F>>CC(=N)C#N.F  27  221
CC(F)O/C(N)=C/N>>C=CO/C(N)=C/N.F  93  223
N/C(F)=C\CCCl>>F.N=C=CCCCl  90  250
C=C(C)C(F)(F)CSC>>C=C(C)/C(F)=C/SC.F  69  261
C=CPC(F)CNO>>C=CP/C=C/NO.F  35  274
C/[O+]=C/C(F)F>>C[O+]=C=CF.F  139  299
C/C=C(\CC)P(F)C(C)F>>C/C=C(CC)/P=C(/C)F.F  151  302
C/C=C(\CC)P(F)C(C)F>>C/C=C(CC)/P=C(\C)F.F  157  302